Calculated relative energies of isomers, kcal/mol (gas phase, no zero-point energy; best shapes found)

CCCC(N)(S)N(C)C < CCC(N)(CS)N(C)C < CCCC(N)([S-])[NH+](C)C < CCCC([NH3+])([S-])N(C)C
0.0, 4.6 ± 0.6, 11.5 ± 0.6, 20.3 ± 0.6

---

ClC1CCC2=CCC(Br)=C21 < C#C[C@@]1(Br)C(=C)CC[C@H]1Cl < C#C/C(Br)=C(\C)C/C=C/Cl < C#CCCC(Cl)C(Br)=C=C
0.0, 33.3 ± 0.7, 47.2 ± 0.7, 62.2 ± 0.7

---

ClC1C=NCC1 < ClC1C=CCN1 < C=CC(Cl)C=N < Cl[C@@H]1[C@@H]2CCN12
0.0, 3.6 ± 0.4, 16.4 ± 0.4, 40.0 ± 0.4

---

CS(=O)(=O)CC(O)O < CS(=O)(O)=CC(O)O < C=S(=O)(O)CC(O)O
0.0, 47.5 ± 0.6, 48.9 ± 0.6

---

C=CC(O)(O)CCC < CCC[C@@]1(O)O[C@@H]1C < CCC[C@@]1(O)O[C@H]1C
0.0, 9.3 ± 0.3, 9.5 ± 0.3

---

CCC(=S)CCF < C=CC(F)(S)CC < CC/C(S)=C/CF
0.0, 1.6 ± 0.5, 2.9 ± 0.5